Ring opening, calculated reaction energy (electronic energies, gas phase)

reaction energy in kcal/mol
CC(=S)C1=C[C@H](C)[C@@H]1C → C/C=C\C(=C\C)C(C)=S: -1.9 ± 0.6
FC1(F)[C@H]2C=C[C@H]21 → FC1(F)C=CC=C1: -44.5 ± 0.5
C=C[C@H]1N[C@@]1(C)Cl → C=C[CH-]/[NH+]=C(/C)Cl: 16.8 ± 0.5
CC(=S)C1=C[C@H](C)[C@@H]1C → C/C=C/C(=C\C)C(C)=S: -3.9 ± 0.6
CC1=CC(C=S)=C(C)OC1 → C=C(C)/C=C(/C=S)C(C)=O: 8.7 ± 0.7
FC#COC1(S)CN1 → [CH2-]/[NH+]=C(\S)OC#CF: 24.1 ± 0.6
CC1(C=C=O)C=CC1 → C=C/C=C(/C)C=C=O: -16.2 ± 0.3
O=C=C=CO/P=C1/C=C2SNC2=N1 → N=C1N=C(/P=[O+]\C=C=C=O)C=C1[S-]: -0.3 ± 2.2
S=C=CN1CO1 → [O-]C/N=C/C#[S+]: 4.5 ± 2.1
CC1=C(SC(C)Cl)SC1 → C=C(C)C(=S)SC(C)Cl: -6.1 ± 0.6
NBN1NC=CO/C1=C\N → N=C\C=[O+]/C(=C\N)/N=[BH-]\N: 25.5 ± 2.1
CCP1C=C(C)C1 → C=C(C)/C=P/CC: 2.8 ± 0.5
C[C@]12NC[C@@]1(CF)N2 → CC1=[NH+][C-](CF)CN1: -0.4 ± 0.6
FC1=NCC1 → C=NC(=C)F: -0.2 ± 0.4
F[C@H]1O[C@H]1C1=NNN1 → N=NC(=N)[C@@H]1O[C@@H]1F: -20.8 ± 0.6